Calculated reaction energies (gas phase, no zero-point energy; relative to separate molecules; ±0.02 eV)

Reactions of CS(=O)(=O)Cl.OO
- CS(=O)(O)(Cl)OO: energy change 1.22 eV  (addition)